Computed reactions, easiest found (gas phase, electronic energies; reactants and products apart; closed-shell steps only; ±0.5 kcal/mol)

reactant: NCNC(=O)CN
product: C=N.N=C(O)CN
reaction energy: 33.3 kcal/mol
barrier: 41.6 kcal/mol

reactant: NCNC(=O)CN
product: NC/N=C(\O)CN
reaction energy: 13.7 kcal/mol
barrier: 51.0 kcal/mol

reactant: NCNC(=O)CN
product: NC/N=C(/O)CN
reaction energy: 19.1 kcal/mol
barrier: 52.4 kcal/mol

reactant: NCNC(=O)CN
product: N=C(CN)OCN
reaction energy: 14.4 kcal/mol
barrier: 56.1 kcal/mol

reactant: NCNC(=O)CN
product: N/C=C(/O)NCN
reaction energy: 25.9 kcal/mol
barrier: 68.3 kcal/mol

* * *

reactant: Br[S+]1C=CC[CH-]1.C/C(F)=C\Br
product: C[C@](F)(C(Br)Br)[C@@H]1CC=CS1
reaction energy: -46.1 kcal/mol
barrier: 19.6 kcal/mol

* * *

reactant: CC1=NCCOC1
product: C=C1COCCN1
reaction energy: 6.2 kcal/mol
barrier: 66.3 kcal/mol

reactant: CC1=NCCOC1
product: CC1=COCCN1
reaction energy: 2.2 kcal/mol
barrier: 74.3 kcal/mol

reactant: CC1=NCCOC1
product: C=C(C)NCC=O
reaction energy: 2.3 kcal/mol
barrier: 77.8 kcal/mol

reactant: CC1=NCCOC1
product: C=C/N=C(/C)CO
reaction energy: 12.3 kcal/mol
barrier: 78.3 kcal/mol

reactant: CC1=NCCOC1
product: CC1=NC(C)OC1
reaction energy: -9.1 kcal/mol
barrier: 90.7 kcal/mol

* * *

reactant: N#CC1(Cl)C2=C1N2
product: N#CC1=C2NC12Cl
reaction energy: -47.9 kcal/mol
barrier: 27.6 kcal/mol